[1,2] shift of a group, calculated (electronic energies, gas phase; closed-shell steps only)

barrier in kJ/mol
CN1B2C(=O)C=CSC21C | CC1=[N+](C)[B-]12SC=CC2=O | 88 ± 3
CC(C)C(C)(S)SN | C[C-](C(C)C)[S+](N)S | 186 ± 2
C[SiH2]C(C)PCCl | C=[PH](Cl)C(C)[SiH2]C | 205 ± 2
CC=C=C(Cl)OCSN | C/C=C(/Cl)[C]OCSN | 228 ± 3
O=C(Cl)C[N+](=O)[O-] | O=NOCC(=O)Cl | 284 ± 2
CPCOC(C)CCl | C=[PH](C)OC(C)CCl | 294 ± 9